Computed reactant, transition state and product (electronic energies, gas phase; ±0.03 eV)

C=C(N)[C@@H](C)[C@H](C)CC → CC[C@@H](C)[C@H](C)C(C)=N ([1,3] hydrogen shift)

Reactant (Å):
C -2.668 -0.230 -1.102
C -1.863 0.291 -0.167
N -2.214 1.444 0.548
C -0.561 -0.329 0.282
C -0.363 -1.742 -0.253
C 0.639 0.597 -0.035
C 0.769 0.894 -1.525
C 1.962 0.064 0.517
C 1.952 -0.216 2.013
H -3.592 0.263 -1.374
H -2.435 -1.161 -1.590
H -1.436 2.027 0.807
H -2.942 1.988 0.114
H -0.632 -0.393 1.372
H -0.260 -1.752 -1.338
H 0.531 -2.193 0.171
H -1.212 -2.370 0.009
H 0.461 1.549 0.480
H 1.562 1.623 -1.695
H 1.026 -0.006 -2.082
H -0.157 1.291 -1.938
H 2.248 -0.839 -0.028
H 2.735 0.804 0.295
H 2.950 -0.466 2.371
H 1.296 -1.048 2.264
H 1.607 0.657 2.569

Transition state (Å), 2.74 eV above it:
C -2.788 -0.067 -1.030
C -1.820 0.291 -0.027
N -2.323 1.350 0.581
C -0.510 -0.345 0.350
C -0.370 -1.731 -0.268
C 0.654 0.612 -0.004
C 0.732 0.915 -1.496
C 2.004 0.100 0.502
C 2.059 -0.165 2.000
H -2.745 0.607 -1.883
H -2.936 -1.101 -1.317
H -1.701 2.016 1.041
H -3.327 1.089 -0.191
H -0.514 -0.453 1.437
H -0.371 -1.680 -1.355
H 0.553 -2.211 0.057
H -1.200 -2.368 0.033
H 0.455 1.553 0.522
H 1.507 1.657 -1.686
H 0.987 0.021 -2.065
H -0.209 1.303 -1.882
H 2.280 -0.803 -0.047
H 2.754 0.850 0.242
H 3.077 -0.386 2.318
H 1.436 -1.011 2.288
H 1.717 0.706 2.563

Product (Å), at -0.13 eV:
C -2.682 -0.085 -1.010
C -1.876 0.367 0.172
N -2.366 1.281 0.917
C -0.513 -0.261 0.432
C -0.373 -1.664 -0.152
C 0.603 0.709 -0.021
C 0.535 1.042 -1.508
C 2.003 0.211 0.345
C 2.195 -0.100 1.823
H -2.092 -0.075 -1.925
H -3.027 -1.109 -0.863
H -1.732 1.479 1.692
H -3.545 0.566 -1.121
H -0.434 -0.345 1.519
H -0.409 -1.660 -1.241
H 0.571 -2.115 0.149
H -1.174 -2.310 0.203
H 0.435 1.640 0.534
H 1.344 1.720 -1.777
H 0.641 0.146 -2.120
H -0.403 1.526 -1.770
H 2.249 -0.667 -0.257
H 2.711 0.987 0.046
H 3.239 -0.318 2.042
H 1.608 -0.964 2.135
H 1.893 0.748 2.440

Changing bonds at start, saddle and product (Å; atoms numbered as listed): N3–H13 1.01, 1.29, 2.46; C1–H13 2.54, 1.53, 1.09